Computed reactions and their energies (gas phase, electronic energies; reactants and products apart; closed-shell steps only; ±0.7 kcal/mol)

product, reaction energy (kcal/mol)

# COCC(F)c1cccs1
CO/C=C/c1cccs1.F	6  (loss of hydrogen fluoride)
C=C(F)c1cccs1.CO	12  (loss of methanol)
C=O.CC1C=CS/C1=C\F	29  (loss of formaldehyde)
C.O=CC(F)c1cccs1	2  (loss of methane)
COC/C(F)=C/C=C\C=S	30
F[C@@H]1COC[C@H]2C=C[C@H]1S2	76

# C#CCONC.COCCS
C=C(CONC)SCCOC	-36  (addition)
C#CCOSCCOC.CN	-20

# C=C(C=C=CC)CP(C)CO
C=C(C)C=C=CC.C=PCO	30
C=C1C/C(=C/C)OCP(C)C1	-22
C=C/C=C\C(=C)CP(C)CO	-10  ([1,3] hydrogen shift)

# C=NOC(=O)CC1CO1
C#N.O=C(O)CC1CO1	-33  (loss of hydrogen cyanide)
C=[NH+][O-].O=C=CC1CO1	44
C=NOC(=O)/C=C\CO	-12
C=NO/C(O)=C\C1CO1	20  ([1,3] hydrogen shift)
CN=O.O=C=CC1CO1	46
N=COC(=O)CC1CO1	-37

# C=NC/C=C/N.O=C=CN1CO1
C=NCC(C=N)C(=O)/C=N/CO	-78

# CS(=O)(=O)C(F)Cc1ccncc1
C=S(=O)(O)C(F)Cc1ccncc1	47  ([1,3] hydrogen shift)

# OC#CC1CC=N1
C=C/N=C/C#CO	-10  (ring opening)
C=C/N=C\C#CO	-10  (ring opening)
N=CCC=C=C=O	-27
O=C=CC1CC=N1	-31
O=C=C1C2CCN12	0
[C-]#[N+]C(C)C#CO	-7

# C=C=C(O)NOC(=O)C(=C)C
C=C(C)C(=O)OC(=C)C(=N)O	-63  ([3,3] sigmatropic shift)
C=C(CC1(C)OC1=O)C(=N)O	-51
C=C(C)C1(O)ON=C(O)C1=C	-27
C=C=C(NO)OC(=O)C(=C)C	5
C=C=C=NOC(=O)C(=C)C.O	19  (loss of water)